Easiest reactions found, calculated (gas phase, electronic energies; closed-shell steps only; from a machine-learned potential)

Reactions of CCNOC(C)(COC)NC
  CCNCNC(C)(O)COC   barrier 77 ± 2 kcal/mol   reaction energy -38 ± 1 kcal/mol
  CNCOC(C)(COC)NC   barrier 89 ± 1 kcal/mol   reaction energy -22 ± 1 kcal/mol